Calculated reactions, lowest barriers found (electronic energies, gas phase; relative to the pair in contact; products in contact; closed-shell steps only; machine-learned potential)

# COCCOC(=O)OC.O=N[O-]
- COCCOC(=O)[O-].CON=O: barrier 17.5 ± 0.9 kcal/mol, energy change -6.3 ± 0.9 kcal/mol  (substitution at carbon)
- COC(=O)[O-].COCCON=O: barrier 21.8 ± 1.0 kcal/mol, energy change -9.4 ± 0.9 kcal/mol  (substitution at carbon)

# COC(=O)OCC(F)(F)F.C[S-]
- CSC.O=C([O-])OCC(F)(F)F: barrier 8.8 ± 0.8 kcal/mol, energy change -33.6 ± 0.9 kcal/mol  (substitution at carbon)
- COC(=O)[O-].CSCC(F)(F)F: barrier 17.6 ± 0.8 kcal/mol, energy change -31.9 ± 0.9 kcal/mol  (substitution at carbon)

# COC(=O)OCOC(C)=O.[Cl-]
- CC(=O)[O-].COC(=O)OCCl: barrier 27.6 ± 0.8 kcal/mol, energy change 12.4 ± 0.8 kcal/mol  (substitution at carbon)
- C=O.CC(=O)[O-].COC(=O)Cl: barrier 36.1 ± 0.8 kcal/mol, energy change 32.8 ± 0.8 kcal/mol  (loss of formaldehyde)

# CCCOC(=O)OC.[Cl-]
- CCCOC(=O)[O-].CCl: barrier 21.3 ± 0.7 kcal/mol, energy change 5.9 ± 0.6 kcal/mol  (substitution at carbon)
- C=CC.COC(=O)[O-].Cl: barrier 36.3 ± 0.6 kcal/mol, energy change 21.9 ± 0.6 kcal/mol  (loss of hydrogen chloride)
- CCCCl.COC(=O)[O-]: barrier 62.3 ± 0.6 kcal/mol, energy change 5.2 ± 0.6 kcal/mol  (substitution at carbon)

# COC(=O)OCSC.[Br-]
- CBr.COC(=O)OC[S-]: barrier 34.2 ± 0.6 kcal/mol, energy change 28.1 ± 0.7 kcal/mol  (substitution at carbon)
- COC(=O)OCBr.C[S-]: barrier 43.5 ± 0.6 kcal/mol, energy change 37.1 ± 0.7 kcal/mol  (substitution at carbon)
- CBr.CSCOC(=O)[O-]: barrier 63.0 ± 0.6 kcal/mol, energy change 8.3 ± 0.7 kcal/mol  (substitution at carbon)
- COC(=O)OCSBr.[CH3-]: barrier 76.2 ± 2.1 kcal/mol, energy change 68.1 ± 2.1 kcal/mol  (substitution at sulfur)

# CC#[O+].COC(=O)OCOC(C)=O
- COC(=O)OC/[O+]=C(/C)CC(=O)O: barrier 125.5 ± 0.6 kcal/mol, energy change 4.1 ± 0.5 kcal/mol